Calculated relative energies of isomers, kcal/mol (gas phase, electronic energies; best shapes found; from a machine-learned potential)

CC1=C(CO)B1 < CC#CBCO < B=C(C)/C=C\O < B=C(C=C)CO < B=C(C)C1CO1 < C[C@H]1B[C@@]12CO2
0.0, 2.1 ± 0.4, 23.6 ± 0.4, 25.2 ± 0.4, 38.0 ± 0.4, 43.1 ± 0.4

CC1NCC=C1C#[N+][O-] < C/C=N\CC=C=C=NO < C=CNCC=C=CN=O < CC1NCC=C=C1N=O < CC1NCC1=C=C=NO < C[C@H]1N[C@@H]2C(=C=NO)[C@H]12 < C[C@H]1NC[C@@H]1C#CN=O < C[C@@]12NC[C@@H]1C2=C=NO
0.0, 36.0 ± 0.6, 39.2 ± 0.6, 41.9 ± 0.7, 42.1 ± 0.6, 50.1 ± 0.6, 51.9 ± 0.6, 52.3 ± 0.6

CC(Cl)N=C=S < CC(Cl)C#[N+][S-] < CC(Cl)C1=NS1 < CC1N=C1SCl
0.0, 29.5 ± 0.4, 37.0 ± 0.4, 42.8 ± 0.4

N[C@H]1CC[C@H](Br)C1 < N=CCCCCBr < N[C@H]1CC[C@@H]1CBr
0.0, 10.1 ± 0.5, 16.1 ± 0.5

C=C1CC(Br)C1=O < C=C1CO/C1=C\Br < BrC1CC2=C1OC2
0.0, 19.5 ± 0.5, 68.1 ± 0.5

O/N=C/C[C@H]1SC[C@H]1Cl < O=NCC[C@H]1SC[C@H]1Cl < O=NC/C=C\C(Cl)CS < O=NC/C=C/C(Cl)CS < O[N-]CCC1=[S+]CC1Cl
0.0, 15.9 ± 0.6, 21.4 ± 0.6, 21.5 ± 0.6, 52.7 ± 2.1